Addition: 6 computed examples (electronic energies, gas phase; relative to the pair in contact; closed-shell steps only)

(barrier, reaction energy; kJ/mol)
CC#[O+].O=[N+]([O-])COO>>CC(=O)OOC[N+](=O)O  21 ± 3  -2 ± 3
C=[N+]([O-])[O-].COC(=O)/C=C/CF>>CO/C([O-])=C/C(CF)C[N+](=O)[O-]  38 ± 4  -43 ± 4
COO.O=[N+]=O>>COO[N+](=O)O  73 ± 9  -17 ± 9
CC(=O)C=O.CS(=O)[O-]>>C=C([O-])C(O)S(C)(=O)=O  113 ± 3  7 ± 3
O=CCOO.[BH4-]>>[BH3-]C(O)COO  183 ± 2  -75 ± 2
OOCc1ccncc1.[BH4-]>>[BH3-]C1C=C(COO)CC=N1  223 ± 3  38 ± 3